Calculated reactions, lowest barriers found (electronic energies, gas phase; reactants and products apart; closed-shell steps only)

**C=C(P)/N=N\Cl.CSc1coso[nH]1**

| product | barrier (eV) | reaction energy (eV) |
|---|---|---|
| CSC1(CC(=P)/N=N\Cl)COSON1 | 1.40 ± 0.04 | -0.97 ± 0.04 |

---

**O=[N+]([O-])OCCF.S**

| product | barrier (eV) | reaction energy (eV) |
|---|---|---|
| O=[N+]([O-])S.OCCF | 1.75 ± 0.03 | -0.60 ± 0.02 |
| ON(OS)OCCF | 1.82 ± 0.03 | 0.65 ± 0.02 |
| [O-][N+](O)(S)OCCF | 2.03 ± 0.03 | 1.06 ± 0.02 |
| O=NOCCF.O=[SH2] | 2.88 ± 0.03 | 0.29 ± 0.02 |

---

**CC(=O)CC(C#N)Cc1ccco1**

| product | barrier (eV) | reaction energy (eV) |
|---|---|---|
| CC(=O)C/C=C/c1ccco1.[C-]#[NH+] | 4.06 ± 0.10 | 1.84 ± 0.04 |
| CC(=O)[C@H]1C(=N)[C@@H]1Cc1ccco1 | 4.16 ± 0.10 | 1.58 ± 0.04 |

---

**CO[N+](=O)[O-].[SiH4]**

| product | barrier (eV) | reaction energy (eV) |
|---|---|---|
| CON(O)O[SiH3] | 1.77 ± 0.02 | -1.29 ± 0.02 |
| CO[SiH3].O=[NH+][O-] | 1.98 ± 0.02 | -2.20 ± 0.02 |
| CO[NH+]([O-])O[SiH3] | 2.23 ± 0.02 | -0.82 ± 0.02 |